N#CCC(F)(F)F with 7 partners: lowest computed barriers found (electronic energies, gas phase; relative to the pair in contact; products in contact; machine-learned potential, ±3 kJ/mol)

| partner | products | barrier (kJ/mol) | reaction energy (kJ/mol) |
|---|---|---|---|
| acetaldehyde enolate | C=CO.N#C[CH-]C(F)(F)F | 4 | -14 |
| methanethiolate | CS.N#C[CH-]C(F)(F)F | 29 | 19 |
| cyanide | C#N.N#C[CH-]C(F)(F)F | 29 | 11 |
| chloride | N=C=CC(F)(F)F.[Cl-] | 125 | 76 |
| acetylium | C=C=O.[NH+]#CCC(F)(F)F | 132 | 91 |
| bromide | N=C=CC(F)(F)F.[Br-] | 161 | 82 |
| nitronium | N#[O+].[O-][N+]#CCC(F)(F)F | 195 | 52 |